Calculated relative energies of isomers, kcal/mol (gas phase, no zero-point energy; best shapes found; ±0.6 kcal/mol)

isomer,energy
CC(=O)/C=C(/F)[Si]1(C)C=C1,0.0
C=C(O)C1=C(F)[Si@]2(C)C[C@H]12,20.3
C[C@]1(O)C=C[Si@@]2(C)C(F)=C12,20.9
CC(O)=C=C(F)[Si]1(C)C=C1,26.5
CC1=C=C(F)[Si@]2(C)C[C@@H]2O1,34.2
C[Si]1=C[C@H]1[C@@](C)(O)C#CF,88.1

isomer,energy
C=C(N[SiH3])C(C)(C)F,0.0
C/C(=N/[SiH3])C(C)(C)F,2.5
CC(=N)C(C)(F)C[SiH3],11.2

isomer,energy
C/C=C1\CC(CC)S1,0.0
C/C=C/CC(=S)CC,1.4
CC/C=C\C(=S)CC,1.8
C/C=C\CC(=S)CC,2.8

isomer,energy
C/C(N)=C(F)\C(F)=C/O,0.0
C=C(N)C(F)/C(F)=C\O,6.7
C[C@]1(N)[C@@H](F)[C@]1(F)C=O,9.7
C[C@H](N)[C@@H](F)C(F)=C=O,9.9

isomer,energy
CC[C@]1(C)OC=C[C@@]1(C)OC,0.0
CC/C(C)=C(\CCC=O)OC,4.3
CC/C(C)=C(/CCC=O)OC,4.4
C=COC(C)(CC)C(=C)OC,17.2

isomer,energy
C/N=C(/F)CF,0.0
C=NC(F)CF,0.8
CN1CC1(F)F,13.0

isomer,energy
CC1=C(C)C(SCO)=NC1,0.0
C=C1CNC(SCO)=C1C,13.9
CC(C(=N)SCO)=C1CC1,37.3

isomer,energy
CO[C@]1(C)ON=C[C@@]1(C)N,0.0
C=C(OC)C(C)(N)/C=N/O,15.8
C=C(OC)C(C)(N)/C=[NH+]/[O-],26.3
C=NOC/C(OC)=C(/C)N,27.6
C=C(OC)C(C)(N)CN=O,30.3

isomer,energy
C[C@H]1[C@H](B=O)N1C=O,0.0
C=CC1NC(=O)B1O,1.0
CC1CN1C(=O)B=O,4.4
C[C@H]1[C@@H]2B(O)C(=O)N12,16.8
CC1C2N1[B-]2(O)C#[O+],25.5

isomer,energy
C=CC#CCCC(=O)S,0.0
C=C=C1CCCC(=S)O1,1.9
C=C=C=CCCC(=O)S,9.5
C=C=C(C=C)OC(=C)S,29.7
C#C[C@]1(C=C)O[C@@]1(C)S,32.6